Loss of hydrogen, calculated reaction energy (gas phase, no zero-point energy; products apart; closed-shell steps only; ±0.5 kcal/mol)

(reaction energy; kcal/mol)
[BH3-][OH+]B(O)C=C>>BOB(O)C=C.[H][H]  -9.9
C=CCC[N+](=[SiH-])OC>>CO[N+]1=[Si-]C=CCC1.[H][H]  6.5
CC/N=N\CF>>C/C=N/N=C\F.[H][H]  13.9
CC(=O)C(O)=C=N>>CC(=O)C(=O)C#N.[H][H]  7.2
O=C1CC[SiH2]O1>>O=C=CC[SiH]=O.[H][H]  72.8
OC1CCN(P)C1>>O=C1CCN(P)C1.[H][H]  21.6